[1,4] hydrogen shift, calculated (gas phase, electronic energies; closed-shell steps only; from a machine-learned potential)

reaction energy, barrier in kJ/mol
- CC(C)SC(=C=S)C(C)(C)N → CC(C)=[S+]/C(=C/[S-])C(C)(C)N: 96 ± 3, 168 ± 3
- O=CC1=[PH]=C1F → O/C=C1P=C\1F: 11 ± 2, 170 ± 2
- CCC(=C=C[SiH2]C)OC → C=[O+][C-](/C=C\[SiH2]C)CC: 135 ± 9, 187 ± 3
- N=C=NO → NC#[N+][O-]: 41 ± 1, 251 ± 1
- C#CN(C)C1(C)CCC1 → C=[C-][N+](=C)C1(C)CCC1: 107 ± 3, 263 ± 3
- C#C/C(OC)=C1/O[SiH2]1 → C#C[C-]([O+]=C)C1O[SiH2]1: 149 ± 2, 339 ± 9